Calculated barriers (gas phase, no zero-point energy; relative to separate molecules; closed-shell steps only)

Start: BN1SC1F

| product | barrier (kcal/mol) |
|---|---|
| BN=C(F)S | 46 ± 2 |

Start: C=CCOO.C=CO

| product | barrier (kcal/mol) |
|---|---|
| O=CCCCCOO | 28 ± 1 |
| CC(CC=O)COO | 29 ± 1 |
| OCCC/C=C/OO | 41 ± 1 |
| C=COCCCOO | 53 ± 1 |

Start: NC1=CON1CCl.S=C1OC2=CN1C2

| product | barrier (kcal/mol) |
|---|---|
| N=C1[C@@H](S[C@@H]2OC3=CN2C3)ON1CCl | 30 ± 3 |

Start: CC#CCOO.c1ccoc1

| product | barrier (kcal/mol) |
|---|---|
| C=C=C(COO)C1C=COC1 | 44 ± 1 |
| CC#CCOOC1C=COC1 | 47 ± 1 |

Start: C/N=C(\Br)SC.SSc1nc[nH]n1

| product | barrier (kcal/mol) |
|---|---|
| CNC(Br)(SC)SSc1nc[nH]n1 | 24 ± 1 |

Start: C=C=C(Br)PS.NNc1ncc(Br)o1

| product | barrier (kcal/mol) |
|---|---|
| NN[C@@]12C/C(=C(\Br)PS)[C@@](Br)(C=N1)O2 | 24 ± 1 |
| C=C=C(Br)PSC1(Br)CN=C(NN)O1 | 51 ± 1 |

Start: NC1=NN1CO

| product | barrier (kcal/mol) |
|---|---|
| C=O.NC1=NN1 | 25 ± 1 |
| OC[N-]C1=N[NH2+]1 | 36 ± 2 |
| N=C1NN1CO | 61 ± 2 |

Start: C=C[C@@H]1S[C@@H](CO)[C@@H](P)[C@H]1C

| product | barrier (kcal/mol) |
|---|---|
| C=C[C@H](P)[C@H](CO)S/C=C/C | 63 ± 1 |
| C=C[C@@H]1SC(=C)[C@@H](P)[C@H]1C.O | 74 ± 1 |
| C=C[C@H](SCCO)[C@H](C)C=P | 87 ± 1 |
| C=CC([SH+][CH-]CO)C(C)C=P | 92 ± 1 |
| C=C[C@@H]1SC[C@@H](P)[C@H]1C.C=O | 95 ± 1 |
| C=C[C@@H]1S[C@@H](C)[C@@H](PO)[C@H]1C | 97 ± 1 |

Start: C=NN=C=NCN

| product | barrier (kcal/mol) |
|---|---|
| C=N.C=NNC#N | 29 ± 1 |
| C=N[N-]C1=NC[NH2+]1 | 30 ± 1 |
| C=NN(C#N)CN | 42 ± 1 |
| NC/N=C1/CN=N1 | 45 ± 1 |
| C=N.C=NN=C=N | 46 ± 1 |

Start: C[C@@H]1COCC(=O)[C@@]1(C)[SiH3]

| product | barrier (kcal/mol) |
|---|---|
| CC1=C(O[SiH3])COCC1C | 27 ± 1 |
| C=CCOC/C(O)=C(/C)[SiH3] | 60 ± 1 |
| C[C@@H]1COC=C(O)[C@@]1(C)[SiH3] | 70 ± 1 |
| CC(C)C1(C)[SiH2]OCC1=O | 73 ± 1 |
| C=C(O)[C@@](C)([SiH3])[C@H](C)C=O | 75 ± 1 |

Start: O=C1N=C2SCC12

| product | barrier (kcal/mol) |
|---|---|
| O=C=NC1=CCS1 | 9 ± 1 |
| C=CC(=O)N=C=S | 22 ± 1 |

Start: NC1(C(=S)S)CCC1

| product | barrier (kcal/mol) |
|---|---|
| CCCC(=[NH2+])C(=S)[S-] | 46 ± 1 |
| S.S=C1NC12CCC2 | 68 ± 1 |
| [NH3+]C1(C(=S)S)[CH-]CC1 | 69 ± 1 |